Calculated relative energies of isomers, kJ/mol (gas phase, no zero-point energy; best shapes found; from a machine-learned potential)

| isomer | energy |
|---|---|
| OCC/C=C/C=S | 0 |
| OCCC1=CC1S | 144 ± 2 |
| OCCC1(S)C=C1 | 159 ± 2 |

---

| isomer | energy |
|---|---|
| C1=N\CCCSCO/1 | 0 |
| CC1=NCOCSC1 | 7 ± 2 |
| C1OCN2CC2CS1 | 87 ± 2 |
| C=C1CN1COCS | 193 ± 2 |
| C1OC[NH+]2C[C-]2CS1 | 294 ± 2 |
| [CH-]1SCOC[NH+]2CC12 | 362 ± 3 |

---

| isomer | energy |
|---|---|
| NCC1C=C1Cc1ccccc1 | 0 |
| C1=C[C@H]2CC3=C[C@H]3CN[C@@H]2C=C1 | 107 ± 4 |
| NC[C@H]1C=C1[C@H]1[C@H]2C=CC=C[C@H]21 | 151 ± 4 |

---

| isomer | energy |
|---|---|
| CCC1=CPC1=C=O | 0 |
| CCC1=CP2C(=O)C12 | 43 ± 2 |
| O=C=C1PCC12CC2 | 46 ± 2 |
| CCC(=C=C=O)C=P | 67 ± 2 |
| CCC1=CP=C1C=O | 80 ± 2 |
| CCC1=C(C#[O+])[P-]C1 | 127 ± 9 |

---

| isomer | energy |
|---|---|
| CC1=CCC(C)OC1 | 0 |
| CC1=CO[C@H](C)[C@@H]1C | 2 ± 1 |
| C=C1CCC(C)OC1 | 11 ± 1 |
| C[C@H]1OC[C@@]2(C)C[C@@H]12 | 35 ± 1 |

---

| isomer | energy |
|---|---|
| CCC1BCC=C1 | 0 |
| C=C/C=C\BCC | 45 ± 2 |
| B/C=C\C=C\CC | 68 ± 2 |
| BC/C=C\C=C\C | 70 ± 2 |
| B/C(=C\C=C)CC | 75 ± 2 |
| B/C=C\C=C/CC | 75 ± 2 |